Isomers, calculated energies in kcal/mol (gas phase, no zero-point energy; best shapes found)

| isomer | energy |
|---|---|
| S/C(Cl)=C1/CC=P1 | 0.0 |
| S=C=C1CC1PCl | 2.0 ± 0.5 |
| ClC1=C2PC2CS1 | 9.3 ± 0.5 |
| S=C(Cl)[C@]12C[C@H]1P2 | 11.1 ± 0.5 |
| PC1C=C1C(=S)Cl | 32.7 ± 0.5 |
| C=CPC1=C(Cl)S1 | 32.7 ± 0.5 |

| isomer | energy |
|---|---|
| C=C1C[C@H](F)[C@@H](C)[C@@]1(C)SC | 0.0 |
| C=C1[C@H](F)C[C@@H](C)[C@@]1(C)SC | 1.2 ± 0.8 |
| C=C1C[C@H](F)[C@@H](C)[C@]1(C)SC | 2.0 ± 0.8 |
| C=C(C)C(C)(SC)/C(C)=C/F | 20.3 ± 0.8 |

| isomer | energy |
|---|---|
| C=C/C(CO)=N/C | 0.0 |
| C/N=C1\COC1C | 4.8 ± 0.5 |
| CNC1=C(C)OC1 | 14.6 ± 0.5 |
| C[C@H]1N(C)[C@@]12CO2 | 30.2 ± 0.5 |

| isomer | energy |
|---|---|
| C=C1OCCC1(C)O | 0.0 |
| C=C1OCC1(C)CO | 20.3 ± 0.3 |
| C#CC(C)(CO)CO | 29.5 ± 0.3 |

| isomer | energy |
|---|---|
| NC(CC=O)N=C=O | 0.0 |
| N=CCC1NC(=O)O1 | 5.9 ± 0.6 |
| N[C@H]1C[C@@H]2OC(=O)N12 | 20.3 ± 0.6 |

| isomer | energy |
|---|---|
| CC(=O)C(N)N1CC=C1C | 0.0 |
| C=N/C(C)=C/O/C(C)=C\N | 7.4 ± 0.7 |
| CC1=NCC1O/C(C)=C\N | 8.3 ± 0.7 |

| isomer | energy |
|---|---|
| C[C@H]1COC(=N)[C@@H]1C | 0.0 |
| C[C@@H](C#N)[C@H](C)CO | 6.2 ± 0.6 |
| CC1=C(N)OCC1C | 11.2 ± 0.6 |
| C[C@H]1[C@@H](O)[C@@]1(C)C=N | 29.4 ± 0.6 |
| CC(=C=N)C(C)CO | 32.1 ± 0.6 |
| C[C@H](CO)[C@@]1(C)C=N1 | 48.8 ± 0.6 |

| isomer | energy |
|---|---|
| O=CC(O)(F)C1=CSCO1 | 0.0 |
| O=C[C@]1(F)O[C@@]12CSCO2 | 13.6 ± 0.7 |
| OC(O)/C(F)=C1\[C]SCO1 | 41.2 ± 0.7 |

| isomer | energy |
|---|---|
| CC1(F)OCCC1=O | 0.0 |
| CC1(F)OCC=C1O | 9.6 ± 0.6 |
| C=C(F)C(=O)CCO | 17.4 ± 0.6 |
| C[C@]1(F)OC[C@H]1C=O | 21.7 ± 0.6 |
| C=COC(C)(F)C=O | 25.6 ± 0.6 |
| CC1(F)[OH+]CC=C1[O-] | 66.7 ± 0.6 |

| isomer | energy |
|---|---|
| CC(=P)CC(C)Cl | 0.0 |
| C[C@@]1(P)C[C@H](Cl)C1 | 6.9 ± 0.5 |
| C[C@]1(P)C[C@H]1CCl | 9.7 ± 0.5 |